[R]CC(=N)O (loss of water): computed barriers against R (gas phase, electronic energies; products apart; closed-shell steps only; lowest routes found)

R = tert-butyl: CC(C)(C)CC(=N)O → CC(C)(C)CC#N.O

barrier, reaction energy (kcal/mol)
R = tert-butyl, 63.3 ± 0.6, 6.7 ± 0.6
R = methoxy, 67.5 ± 0.4, 12.4 ± 0.4
R = fluoro, 68.7 ± 0.4, 14.7 ± 0.3
R = methylsulfonyl, 64.3 ± 0.6, 12.8 ± 0.6
R = aminomethyl, 65.1 ± 0.4, 8.5 ± 0.4
R = propynyl, 68.6 ± 0.5, 12.8 ± 0.5
R = chloromethyl, 64.9 ± 0.4, 9.8 ± 0.4
R = 2-oxopropyl, 65.3 ± 0.6, 8.9 ± 0.6
R = cyclopropyl, 65.1 ± 0.5, 9.4 ± 0.5
R = cyanomethyl, 65.3 ± 0.5, 10.4 ± 0.5
R = amino, 65.9 ± 0.3, 11.1 ± 0.3
R = ethyl, 64.5 ± 0.4, 8.2 ± 0.4
R = methoxymethyl, 64.5 ± 0.5, 8.3 ± 0.5
R = hydroxy, 66.0 ± 0.3, 13.0 ± 0.3
R = 2-furyl, 66.5 ± 0.6, 10.9 ± 0.6
R = hydroxymethyl, 64.0 ± 0.4, 9.0 ± 0.4
R = dihydroxyboryl, 56.0 ± 0.5, 9.2 ± 0.5
R = acetyl, 64.7 ± 0.5, 11.0 ± 0.5
R = carboxymethyl, 64.9 ± 0.6, 9.3 ± 0.6
R = silyl, 64.8 ± 0.4, 8.6 ± 0.4
R = methoxycarbonyl, 64.8 ± 0.6, 12.1 ± 0.6
R = allyl, 64.6 ± 0.5, 8.6 ± 0.5
R = trifluoromethyl, 66.5 ± 0.6, 11.5 ± 0.6
R = dimethylphosphino, 64.8 ± 0.5, 7.6 ± 0.5
R = acetoxy, 67.0 ± 0.6, 13.4 ± 0.6
R = benzyl, 64.4 ± 0.8, 8.4 ± 0.8
R = 4-pyridyl, 66.0 ± 0.7, 10.7 ± 0.7
R = acetamido, 67.9 ± 0.6, 14.8 ± 0.6
R = 4-chlorophenyl, 65.8 ± 0.8, 10.8 ± 0.8
R = vinyl, 65.6 ± 0.4, 9.5 ± 0.4
R = carboxy, 67.4 ± 0.5, 12.6 ± 0.5
R = ethynyl, 69.1 ± 0.4, 13.3 ± 0.4
R = 4-methoxyphenyl, 65.5 ± 0.8, 10.8 ± 0.8
R = 4-fluorophenyl, 67.1 ± 0.8, 10.8 ± 0.8